Loss of hydrogen chloride: 8 computed examples (gas phase, electronic energies; closed-shell steps only)

(barrier; kcal/mol)
- NC/N=N\C(N)Cl → Cl.N=C/N=N\CN: 28 ± 1
- CC1=C(P)C(C)(Cl)CC1 → CC1=CCC(C)=C1P.Cl: 35 ± 1
- CO[C@H](Cl)S[C@](C)(Cl)Br → C=C(Br)SC(Cl)OC.Cl: 42 ± 1
- CC#CC1(Cl)CCC1=S → CC#CC1=CCC1=S.Cl: 53 ± 2
- CC/C(=N\C)C(C)Cl → C=C/C(CC)=N/C.Cl: 54 ± 1
- NC(=O)COCCl → Cl.O=C1COCN1: 55 ± 1
- NC(=O)CCCl → C=CC(N)=O.Cl: 61 ± 1
- O[C@H]1C[C@@]2(Cl)CC[C@@H]1S2 → Cl.O[C@H]1CC2=CC[C@@H]1S2: 90 ± 1